Computed reactions, easiest found (gas phase, no zero-point energy; reactants and products apart; machine-learned potential)

From C1NC2=NOC12.ClC#CN1CS1

| product | barrier (kcal/mol) | reaction energy (kcal/mol) |
|---|---|---|
| [O-]C1CN/C1=N\C(Cl)=C=[N+]1CS1 | 15.4 ± 0.9 | -45.2 ± 2.2 |
| Cl/[C-]=C(\N1CS1)[NH+]1CC2ON=C21 | 25.6 ± 0.9 | 10.3 ± 0.9 |

From C=COSO

| product | barrier (kcal/mol) | reaction energy (kcal/mol) |
|---|---|---|
| CC1OS1=O | 27.9 ± 0.4 | -8.8 ± 0.3 |
| O=CCSO | 47.0 ± 0.4 | -18.2 ± 0.3 |

From C/C=C(/N=C(/C)O)C(C)C

| product | barrier (kcal/mol) | reaction energy (kcal/mol) |
|---|---|---|
| CC/C(=N\C(C)=O)C(C)C | 24.7 ± 0.7 | -7.8 ± 0.7 |
| CC=C=NC(C)=O.CCC | 75.0 ± 0.7 | 28.3 ± 0.7 |
| C.C=CC(=C\C)/N=C(/C)O | 86.6 ± 2.1 | 19.4 ± 0.7 |